Computed activation energies (electronic energies, gas phase; relative to separate molecules; closed-shell steps only)

O=C1N=C=NN1
* N#C/N=[NH+]\[C-]=O, Ea = 2.5 ± 0.4 kcal/mol  (ring opening)
* N#C/N=C1\NO1, Ea = 11.7 ± 0.4 kcal/mol  ([1,5] shift of a group)

* * *

C/N=C(\C)CCCCl
* C=CC/C(C)=N/C.Cl, Ea = 62.8 ± 0.6 kcal/mol  (loss of hydrogen chloride)
* C=CC/C(C)=[NH+]/C.[Cl-], Ea = 65.0 ± 0.6 kcal/mol  (loss of chloride)
* CN/C(C)=C/CCCl, Ea = 66.5 ± 0.6 kcal/mol  ([1,3] hydrogen shift)
* C=C/C(C)=N/C.CCl, Ea = 95.8 ± 2.1 kcal/mol  (loss of chloromethane)
* C.CN=C=CCCCl, Ea = 106.7 ± 0.6 kcal/mol  (loss of methane)

* * *

C#COC=C=C.NSC1=CCN1
* C#CO/C=C/CC1CN=C1SN, Ea = 19.4 ± 0.8 kcal/mol  (addition)
* C=C=COC(=C)C1CN=C1SN, Ea = 22.3 ± 0.8 kcal/mol  (addition)
* C#CO/C=C/CC1(SN)C=CN1, Ea = 37.4 ± 0.8 kcal/mol  (addition)

* * *

C/C=N/C=O.C=CCC(C)Br
* C[C@H]1N=COC[C@@H]1C[C@H](C)Br, Ea = 23.8 ± 0.8 kcal/mol  ([4+2] cycloaddition)
* C[C@H](Br)C[C@@H]1COC=N[C@H]1C, Ea = 23.8 ± 0.8 kcal/mol  ([4+2] cycloaddition)
* C[C@@H](Br)C[C@@H](C)[C@H](C)N=C=O, Ea = 30.6 ± 0.8 kcal/mol  (addition)
* C=CC[C@](C)(Br)[C@H](C)/N=C\O, Ea = 51.3 ± 0.8 kcal/mol  (addition)
* C=C(CC(C)Br)O/C=N\CC, Ea = 56.7 ± 0.8 kcal/mol  (addition)
* CC(Br)CCCC/C=N/C=O, Ea = 72.1 ± 0.8 kcal/mol  (addition)
* C=C(C[C@H](C)Br)[C@H](O)/N=C/C, Ea = 74.8 ± 0.8 kcal/mol  (addition)

* * *

CN/C(=C/Cl)CF
* C/N=C(\CF)CCl, Ea = 59.8 ± 0.5 kcal/mol  ([1,3] hydrogen shift)

* * *

COC1=CON1N
* CO/C(C=O)=N\N, Ea = 2.5 ± 0.5 kcal/mol  (ring opening)

* * *

C[C@H](O)[Si@H](C=O)CCl
* CC=O.O/C=[SiH]/CCl, Ea = 44.5 ± 0.6 kcal/mol  (loss of acetaldehyde)
* C[C@H](O)[Si@@](C)(Cl)C=O, Ea = 55.2 ± 0.6 kcal/mol
* CC(O)/[Si](=C\O)CCl, Ea = 63.6 ± 0.6 kcal/mol  ([1,3] hydrogen shift)
* C=C[SiH](C=O)CCl.O, Ea = 68.2 ± 0.6 kcal/mol  (loss of water)
* C=[Si](C=O)C(C)O.Cl, Ea = 77.8 ± 2.1 kcal/mol  (loss of hydrogen chloride)

* * *

CN(O)C(=N)F.O=C1OCO1
* CN(O)C1(F)NC(=O)OCO1, Ea = 40.2 ± 0.8 kcal/mol
* CN(OC1(O)OCO1)C(=N)F, Ea = 40.8 ± 0.8 kcal/mol  (addition)